[1,3] hydrogen shift: 4 computed examples (gas phase, electronic energies; closed-shell steps only; machine-learned potential, ±0.6 kcal/mol)

barrier, reaction energy in kcal/mol
- O=C(CF)C1CC1 → OC(CF)=C1CC1: 75.5, 22.9
- CSC(O)(CCCl)C(C)=O → C=C(O)C(O)(CCCl)SC: 71.9, 13.9
- CCNC(C)=C=CN → CC/N=C(C)/C=C\N: 46.2, -26.2
- O[C@H]1CC[C@@H](C=S)C1 → OC1CC/C(=C/S)C1: 60.7, -1.3